Calculated reactions (gas phase, no zero-point energy; closed-shell steps only; from a machine-learned potential)

# O=C(S)C(F)CO
→ OCC(F)C(O)=S: activation energy 1.51 ± 0.02 eV  ([1,3] hydrogen shift)
→ C=O.O/C(S)=C/F: activation energy 2.03 ± 0.02 eV  (loss of formaldehyde)
→ O=C1OCC1F.S: activation energy 2.49 ± 0.02 eV  (loss of hydrogen sulfide)
→ OC/C(F)=C(\O)S: activation energy 2.71 ± 0.02 eV
→ F.O=C(S)/C=C/O: activation energy 3.02 ± 0.02 eV  (loss of hydrogen fluoride)
→ C=O.O=C(S)CF: activation energy 4.39 ± 0.02 eV  (loss of formaldehyde)

# NOC1(CO)CC1
→ NCCC(=O)CO: activation energy 2.07 ± 0.09 eV
→ CCC1(ON)CO1: activation energy 2.83 ± 0.02 eV
→ CC/C(=C/O)ON: activation energy 3.09 ± 0.09 eV
→ NO.OC=C1CC1: activation energy 3.55 ± 0.02 eV